Loss of ethylene, calculated barrier and reaction energy (electronic energies, gas phase; products apart; closed-shell steps only; machine-learned potential)

(barrier, reaction energy; kcal/mol)
C#C[Si](C)(CC)CO | C=C.C=C=[Si](C)CO | 63.8 ± 0.6 | 59.2 ± 0.6
CCOC(C)(P)CO | C=C.CC(O)(P)CO | 69.4 ± 0.6 | 16.2 ± 0.6
CCN/C(F)=C(/C)Br | C=C.CC(Br)C(=N)F | 52.5 ± 0.6 | 12.1 ± 0.6
CCC(=N)C(N)(CC)CC | C=C.CCC(N)(C=N)CC | 89.0 ± 2.1 | 29.2 ± 0.7
C/C=C(\C)CNCC | C/C=C(\C)CN.C=C | 71.1 ± 0.6 | 21.2 ± 0.6
CCN(CC)C(=O)NN | C=C.CCNC(=O)NN | 77.9 ± 0.6 | 20.7 ± 0.6
CCOC#CC(C)NN | C=C.CC(C=C=O)NN | 33.4 ± 0.6 | -11.4 ± 0.7
C=CC/C(=C\C)OCC | C=C.C=CCC(=O)CC | 50.1 ± 0.4 | 6.7 ± 0.4
CCOC(C)(C)S | C=C.CC(C)(O)S | 70.3 ± 0.5 | 17.3 ± 0.5
CCC(=N)C(N)(CC)CC | C=C.CC/C(N)=C(\N)CC | 55.9 ± 0.7 | 29.6 ± 0.7